[1,5] shift of a group: 10 computed examples (gas phase, no zero-point energy; closed-shell steps only)

(barrier, reaction energy; kcal/mol)
CC(C)(O)C(=S)C#CN1CS1>>CC(C)(O)C1=C=C=NCSS1  26 ± 2  -22 ± 1
CCC1=CC=NC1S>>CCC1(S)C=CN=C1  29 ± 1  +5 ± 1
C[C@]12CSC[C@@]1(C=O)CS2>>C[C@]1([S-])CSC[C@]12C=[O+]C2  69 ± 1  +67 ± 2
CC(=S)/C=C1\SCOCC1Cl>>C/C(=C\C1=CCOCS1)SCl  50 ± 1  +5 ± 1
C=C(C)/C=C\CBr>>C=C/C=C(/C)CBr  32 ± 1  -3 ± 1
O=C1N=C=NN1>>N#C/N=C1\NO1  12 ± 1  -12 ± 1
CCC1=CC=NC1S>>CCc1ccn(S)c1  42 ± 1  0 ± 1
CCC(=C=O)C1=CS1>>CCC1=[C-][O+]=CC1=S  48 ± 2  +20 ± 2
CC1CC=CC(F)=N1>>CC1C=C(F)N=CC1  67 ± 1  +7 ± 1
CC(C)SC#CC=N>>CC(C)NC=C=C=S  60 ± 1  -9 ± 1